Isomers by computed energy, kcal/mol (gas phase, no zero-point energy; best shapes found; ±0.6 kcal/mol)

| isomer | energy |
|---|---|
| OCC1C=CCN=C1 | 0.0 |
| C1=NCC[C@H]2OC[C@@H]12 | 8.5 |
| OCC1=CC2CN2C1 | 19.6 |
| OCC1C=C[CH-][NH+]=C1 | 20.4 |